Easiest reactions found, calculated (electronic energies, gas phase; products apart; closed-shell steps only; from a machine-learned potential)

{
  "reactant": "C=C=C1C=CC1(O)F",
  "reactions_kj_mol": [
    {
      "product": "CC#C/C=C\\C(=O)F",
      "reaction_energy": -139,
      "barrier": 147,
      "error": 3
    },
    {
      "product": "C=C=C=C/C=C(/O)F",
      "reaction_energy": -8,
      "barrier": 155,
      "error": 2,
      "type": "ring opening"
    },
    {
      "product": "C=C=C=C/C=C(\\O)F",
      "reaction_energy": -24,
      "barrier": 159,
      "error": 3,
      "type": "ring opening"
    },
    {
      "product": "C=C=C1C=CC1=O.F",
      "reaction_energy": 13,
      "barrier": 171,
      "error": 2,
      "type": "loss of hydrogen fluoride"
    },
    {
      "product": "C=C=C(C=C)C(=O)F",
      "reaction_energy": -126,
      "barrier": 270,
      "error": 9
    }
  ]
}
{
  "reactant": "C=COC#CCCl",
  "reactions_kj_mol": [
    {
      "product": "C#C.O=C=CCCl",
      "reaction_energy": -3,
      "barrier": 188,
      "error": 2,
      "type": "loss of acetylene"
    },
    {
      "product": "ClCC1=[C-][O+]=CC1",
      "reaction_energy": 66,
      "barrier": 192,
      "error": 2,
      "type": "ring closure (ring of 5)"
    },
    {
      "product": "CC1OC1=C=CCl",
      "reaction_energy": 5,
      "barrier": 266,
      "error": 2
    }
  ]
}
{
  "reactant": "C1N[Si@H]2S[C@H]2S1",
  "reactions_kj_mol": [
    {
      "product": "SC1[Si-]=[NH+]CS1",
      "reaction_energy": 68,
      "barrier": 148,
      "error": 2
    },
    {
      "product": "C=N[Si@H]1S[C@H]1S",
      "reaction_energy": 71,
      "barrier": 261,
      "error": 2
    }
  ]
}
{
  "reactant": "CNCC(F)CN[SiH3]",
  "reactions_kj_mol": [
    {
      "product": "CN/C=C\\CN[SiH3].F",
      "reaction_energy": 49,
      "barrier": 249,
      "error": 2,
      "type": "loss of hydrogen fluoride"
    },
    {
      "product": "CNC/C=C\\N[SiH3].F",
      "reaction_energy": 30,
      "barrier": 262,
      "error": 2,
      "type": "loss of hydrogen fluoride"
    },
    {
      "product": "CN[C@H]1[SiH2]NC[C@@H]1F.[H][H]",
      "reaction_energy": 61,
      "barrier": 314,
      "error": 2,
      "type": "loss of hydrogen"
    },
    {
      "product": "C=C(F)CNC.N[SiH3]",
      "reaction_energy": 63,
      "barrier": 326,
      "error": 2
    },
    {
      "product": "C=NC.FCCN[SiH3]",
      "reaction_energy": 90,
      "barrier": 472,
      "error": 3
    }
  ]
}
{
  "reactant": "C=C=C(CC)CC(C)F",
  "reactions_kj_mol": [
    {
      "product": "C=C.CC#CCC(C)F",
      "reaction_energy": 101,
      "barrier": 239,
      "error": 3,
      "type": "loss of ethylene"
    },
    {
      "product": "C=C(C)F.CC#CCC",
      "reaction_energy": 87,
      "barrier": 249,
      "error": 3
    },
    {
      "product": "C=C=C(CC)CC=C.F",
      "reaction_energy": 70,
      "barrier": 251,
      "error": 3,
      "type": "loss of hydrogen fluoride"
    },
    {
      "product": "C=C=C(/C=C/C)CC.F",
      "reaction_energy": 47,
      "barrier": 251,
      "error": 3,
      "type": "loss of hydrogen fluoride"
    },
    {
      "product": "CCC1=C(C)C(C)(F)C1",
      "reaction_energy": -51,
      "barrier": 394,
      "error": 3
    }
  ]
}
{
  "reactant": "C/C=N/CNCC",
  "reactions_kj_mol": [
    {
      "product": "C=NCC.CC=N",
      "reaction_energy": 71,
      "barrier": 179,
      "error": 2
    },
    {
      "product": "C.C=NC/N=C/C",
      "reaction_energy": 80,
      "barrier": 367,
      "error": 9,
      "type": "loss of methane"
    }
  ]
}